Isomers, calculated energies in kcal/mol (electronic energies, gas phase; best shapes found; ±0.6 kcal/mol)

N#C[C@@H]1CO[C@@H]1C=N < N#C[C@H]1OC[C@H]1C=N < N=C1C(=N)[C@@H]2CO[C@H]12
0, 2, 22

CC[C@@H](F)[C@H](C)CC(C)=S < C=C(S)C[C@@H](C)[C@H](F)CC < CC[C@@H](F)[C@]1(C)C[C@]1(C)S
0, 3, 10

C[C@@H]1PCS[C@]1(C)C=O < C/C(C=O)=C(\C)PCS < C=P[C@@H](C)[C@](C)(S)C=O < C=CPCS/C(C)=C\O
0, 17, 23, 31

CC/C(=C\N)O[SiH](C)NC < CCC(=O)[C@@H](N)[Si@@H](C)NC < C/C=C(/O)[C@@H](N)[Si@@H](C)NC
0, 16, 29

C=C1SNCCC1=O < C=C(OC=N)C(C)=S < C=NSC(=C)C(C)=O < C=C1OCNSC1=C < C1NSC2=C(CC2)O1 < C=NSC(=C)C(=C)O
0, 10, 12, 18, 23, 24

CN(C)C1(Cl)CCC1=O < C=C(Cl)C(=C)ON(C)C < CN(C)OC1=C(Cl)CC1
0, 46, 52